[1,4] hydrogen shift: 6 computed examples (electronic energies, gas phase; closed-shell steps only)

barrier, reaction energy in kcal/mol
- C=C[C@H]1C[C@]1(C)N(O)C=C → C=C[C@H]1C[C@]1(C)/[N+]([O-])=C/C: 29.8 ± 0.7, -5.5 ± 0.7
- CC(=O)COP(=O)([O-])O → C/C([O-])=C/OP(=O)(O)O: 32.0 ± 0.6, 30.9 ± 0.6
- N=C([O-])CC1CCC1 → NC(=O)C[C-]1CCC1: 40.1 ± 0.6, 33.9 ± 0.6
- NC(=O)COP(=O)([O-])O → N/C([O-])=C\OP(=O)(O)O: 41.9 ± 0.7, 35.6 ± 0.6
- Clc1ccc(BCc2cccs2)cc1 → ClC1=CC/C(=[BH-]\C=C2/C=CC=[S+]2)C=C1: 67.7 ± 1.1, 45.4 ± 2.2
- O=NC(Cc1ccncc1)C(F)F → [O-]/N=C(/CC1=CC=[N+]=CC1)C(F)F: 71.8 ± 2.2, 47.0 ± 2.2